Addition, calculated (electronic energies, gas phase; relative to separate molecules; closed-shell steps only; ±0.04 eV)

(barrier, reaction energy; eV)
- BC.NCC1=CC(=O)C=CC1=O → CBC1CC(=O)C=C(CN)C1=O: 0.01, -1.28
- CN=C(O)O.[O+]#C[BH2-]S → C/[N+](C(=O)O)=C(/O)[BH2-]S: 0.05, -0.82
- BO.O=C1C=CC(=O)C(C(=O)O)=C1 → O=C1C=CC(=O)/C(=C(\O)OBO)C1: 0.56, -1.68
- C1=CCC=C1.O=C1C=CC(=O)C(C(F)(F)F)=C1 → O=C1C=C(C(F)(F)F)C(=O)C(C2C=CC=C2)C1: 1.16, -0.89
- N#C/C(Br)=C/F.O/C=C/Br → N#C[C@@H](Br)[C@H](F)[C@H](Br)C=O: 1.17, -1.47
- CC#CC1=CC(=O)C=CC1=O.CN → CC#C[C@@H]1C(=O)C=CC(=O)[C@H]1NC: 1.64, -0.41
- CC(=O)O.O=C1C=CC(=O)C(Cl)=C1 → C=C(O)OC1(O)C=CC(=O)C=C1Cl: 1.71, 0.98
- C=CC=C.N#CC1=CC(=O)C=CC1=O → C=C=CCC1(O)C=CC(=O)C=C1C#N: 1.72, 0.01
- CC1OC=NO1.Cc1coc(Cl)n1 → C=C1N=C(Cl)O[C@@H]1[C@@H]1NO[C@@H](C)O1: 1.85, 0.01
- CC1=CC(=O)C=CC1=O.Cl → CC1=CC(=O)CC(Cl)C1=O: 2.00, -0.49
- CC(S)=C(O)O.CON1NC(=O)O1 → C=C(S)C(O)(O)OC1NN(OC)O1: 2.35, 0.65
- CSC1=CC(=O)C=CC1=O.F → CS[C@@H]1C(=O)C=CC(=O)[C@H]1F: 2.57, 0.03
- O=C1C=CC(=O)C(C(=O)O)=C1.[SiH4] → O=C(O)C1C=C(O[SiH3])C=CC1=O: 2.70, -1.80
- O=CC1=CC(=O)C=CC1=O.[SiH4] → O=CC1=CC(=O)CC=C1O[SiH3]: 2.71, -1.70
- O=C1C=CC(=O)C(B(O)O)=C1.[SiH4] → O=C1C=C(B(O)O)C(O[SiH3])=CC1: 2.76, -1.59